Easiest reactions found, calculated (gas phase, no zero-point energy; reactants and products apart; closed-shell steps only; from a machine-learned potential)

CCP(C)Cl
  C=C.CPCl   activation energy 60 ± 1 kcal/mol; ΔE = 33 ± 1 kcal/mol  (loss of ethylene)
  C/C=P/C.Cl   activation energy 62 ± 1 kcal/mol; ΔE = 39 ± 1 kcal/mol  (loss of hydrogen chloride)
  C=PCC.Cl   activation energy 62 ± 1 kcal/mol; ΔE = 43 ± 1 kcal/mol  (loss of hydrogen chloride)
  C/C=P\C.Cl   activation energy 62 ± 1 kcal/mol; ΔE = 40 ± 1 kcal/mol  (loss of hydrogen chloride)
  CP1CC1.Cl   activation energy 66 ± 1 kcal/mol; ΔE = 37 ± 1 kcal/mol  (loss of hydrogen chloride)
  CP(C)CCl   activation energy 80 ± 1 kcal/mol; ΔE = 17 ± 1 kcal/mol
  C.ClP1CC1   activation energy 92 ± 2 kcal/mol; ΔE = 24 ± 1 kcal/mol  (loss of methane)
C1C2=C1P2.CCCBO
  CCCB(O)[C@@]12C[C@@H]1P2   activation energy 5 ± 1 kcal/mol; ΔE = -89 ± 1 kcal/mol  (addition)
  CCCBO[C@@]12C[C@@H]1P2   activation energy 29 ± 1 kcal/mol; ΔE = -60 ± 1 kcal/mol  (addition)
CC1=C(C)[C@@](S)(N=O)C[C@@H]1C
  CC1=C(C)[C@@]([S-])([NH+]=O)C[C@@H]1C   activation energy 26 ± 1 kcal/mol; ΔE = 15 ± 1 kcal/mol  ([1,3] hydrogen shift)
  C[C@@H]1[C@@H](C)C[C@@]2(N=O)S[C@@]12C   activation energy 60 ± 1 kcal/mol; ΔE = 3 ± 1 kcal/mol
  C/C(C(=S)N=O)=C(\C)C(C)C   activation energy 75 ± 1 kcal/mol; ΔE = 22 ± 2 kcal/mol
  CC1=C(C)C(C)CC1=S.N=O   activation energy 84 ± 2 kcal/mol; ΔE = 17 ± 2 kcal/mol
COC1=NC(=N)N=NC1(C)C
  COC(N=C=N)=C(C)C.N#N   activation energy 16 ± 1 kcal/mol; ΔE = -25 ± 1 kcal/mol  (retro-[4+2] cycloaddition)
  CC(C)=NN=C=N.COC#N   activation energy 75 ± 1 kcal/mol; ΔE = 37 ± 1 kcal/mol  (retro-[4+2] cycloaddition)
  COC1=NC(N)=NN2CC12C   activation energy 78 ± 2 kcal/mol; ΔE = 6 ± 1 kcal/mol